Loss of formaldehyde: 5 computed examples (electronic energies, gas phase; relative to the pair in contact; products in contact; closed-shell steps only; ±0.03 eV)

(barrier, reaction energy; eV)
- CC(=O)OCN=[N+]=[N-].[Br-] → C=O.CC(=O)Br.[N-]=[N+]=[N-]: 1.64, 1.41
- CC(=O)OCS.[Cl-] → C=O.CC(=O)Cl.[SH-]: 1.78, 1.56
- SCOc1ccccc1.[Cl-] → C=O.Clc1ccccc1.[SH-]: 2.60, 1.52
- [Cl-].[N-]=[N+]=NCOC(F)(F)F → C=O.FC(F)(F)Cl.[N-]=[N+]=[N-]: 3.58, 1.66
- N#Cc1ccc(CN=[N+]=[N-])cc1.[OH-] → C=O.N#Cc1ccccc1.[N-]=[N+]=[N-]: 3.66, -0.60